Lowest calculated barriers found (gas phase, no zero-point energy; products apart; ±0.5 kcal/mol)

reaction, barrier, reaction energy (kcal/mol)
COC(C)(Cl)SS>>C=C(OC)SS.Cl  35  +20
COC(C)(Cl)SS>>CC(=S)Cl.COS  71  +39
COC(C)(Cl)SS>>C=C(Cl)SS.CO  78  +25